[1,3] hydrogen shift, calculated (gas phase, no zero-point energy; closed-shell steps only; ±0.02 eV)

reaction energy, barrier in eV
N#Cc1ccc(C(Br)C[O-])cc1>>N#Cc1ccc([C-](Br)CO)cc1  -0.19  1.21
[O-]CC(Br)C(F)F>>OC[C-](Br)C(F)F  0.45  1.37
OC1=NNC=CO1>>O=C1NNC=CO1  -0.43  1.67
CCC#CC=C=CS>>CCC#C/C=C\C=S  -0.87  1.96
CC(=S)C(=S)/C(N)=C\F>>C=C(S)C(=S)/C(N)=C\F  0.18  2.64
N/C(=C\F)OCF>>N=C(CF)OCF  -0.54  2.92